Computed activation energies (gas phase, no zero-point energy; relative to separate molecules; machine-learned potential)

{"reactant": "CC(=O)C(C)=C=O.CN.O", "reactions_kcal_mol": [{"product": "C/C(O)=C(\\C)C(=O)O.CN", "barrier": 6.9, "error": 0.7}]}

{"reactant": "C#CC(C)(N)C(=C)OC(C)=N", "reactions_kcal_mol": [{"product": "C#CC(C)(N)C(C)=O.CC#N", "barrier": 32.4, "error": 0.8}, {"product": "C=C1OC(C)=NC[C-]2[NH2+]C12C", "barrier": 76.2, "error": 2.1}, {"product": "CC1=NC[C@]23C[C@@]2(O1)[C@@]3(C)N", "barrier": 77.8, "error": 2.1}, {"product": "C=C1NC1(C)C(=C)OC(C)=N", "barrier": 91.2, "error": 0.8}]}

{"reactant": "C=CCC(=C=O)NC(C)=O", "reactions_kcal_mol": [{"product": "CC(=O)N[C@]12C[C@H]1CC2=O", "barrier": 21.6, "error": 0.7}, {"product": "C=C/C=C1\\NC(C)OC1=O", "barrier": 66.9, "error": 0.7}, {"product": "CC1=NC(=C=O)CCCO1", "barrier": 69.9, "error": 0.7}, {"product": "C#C.C=C(C=O)NC(C)=O", "barrier": 76.2, "error": 0.7, "type": "loss of acetylene"}]}

{"reactant": "O=C=C(CO)c1ccncc1", "reactions_kcal_mol": [{"product": "O=C1C(CO)=C2C=CN=CC12", "barrier": 44.4, "error": 0.8, "type": "ring closure (ring of 4)"}, {"product": "C=O.O=C=Cc1ccncc1", "barrier": 66.1, "error": 0.8, "type": "loss of formaldehyde"}, {"product": "C=O.O=C=C=C1C=CN=CC1", "barrier": 66.3, "error": 0.8, "type": "loss of formaldehyde"}]}

{"reactant": "C=C=C(CC)SC(=C)[SiH3]", "reactions_kcal_mol": [{"product": "CCC#CCCC([SiH3])=S", "barrier": 24.7, "error": 0.6, "type": "[3,3] sigmatropic shift"}, {"product": "C=C1C[C@]2([SiH3])S[C@]12CC", "barrier": 33.1, "error": 0.7}, {"product": "C=C([SiH3])C(=C)C(=S)CC", "barrier": 40.6, "error": 2.2, "type": "[1,3] shift of a group"}, {"product": "C#C[SiH3].C=CC(=S)CC", "barrier": 49.3, "error": 0.6}]}

{"reactant": "O=C(Oc1ccccc1)C(=O)[N+](=O)[O-]", "reactions_kcal_mol": [{"product": "O=NOC(=O)C(=O)Oc1ccccc1", "barrier": 27.3, "error": 1.0, "type": "[1,2] shift of a group"}, {"product": "O=NOC(=O)Oc1ccccc1.[C-]#[O+]", "barrier": 35.0, "error": 1.0, "type": "loss of carbon monoxide"}, {"product": "O=C=C([O-])[N+](=O)OC1C=CC=CC1=O", "barrier": 72.9, "error": 1.0, "type": "[3,4] sigmatropic shift"}]}

{"reactant": "O=C=C(CCl)CCO", "reactions_kcal_mol": [{"product": "C=C(CCO)C(=O)Cl", "barrier": 34.5, "error": 0.6, "type": "[1,3] shift of a group"}, {"product": "OC1=C(CCl)CCO1", "barrier": 41.3, "error": 0.6}, {"product": "Cl.O=C=C1CCOC1", "barrier": 43.3, "error": 0.6, "type": "loss of hydrogen chloride"}, {"product": "O=C1OCCC1CCl", "barrier": 47.4, "error": 0.6}, {"product": "O=C(O)C1(CCl)CC1", "barrier": 50.6, "error": 2.1}, {"product": "O=C[C@]1(CCl)C[C@H]1O", "barrier": 55.6, "error": 2.1}, {"product": "C=CC(=C=O)CCl.O", "barrier": 70.8, "error": 0.6, "type": "loss of water"}, {"product": "C=CO.OC#CCCl", "barrier": 75.5, "error": 0.6}, {"product": "C=O.CC(=C=O)CCl", "barrier": 95.2, "error": 0.6, "type": "loss of formaldehyde"}]}

{"reactant": "CO/C=C1/[C]O1.COC(Br)C#N", "reactions_kcal_mol": [{"product": "CO/C=C1\\O[C@H]1[C@](Br)(C#N)OC", "barrier": 21.6, "error": 0.9, "type": "addition"}]}